Calculated reactions and barriers (gas phase, electronic energies; products apart; from a machine-learned potential)

reactant: OC/C(=[CH:3]/C[CH:2]=[CH2:1])[CH3:4]
product: OCC([C@H:3]1C[C@H:2]1[CH3:1])=[CH2:4]
bonds: broken C4–H5; formed C1–H5, C2–C3
barrier: 42.9 ± 0.3 kcal/mol
reaction energy: 5.1 ± 0.3 kcal/mol

reactant: C/C(=[CH:3]\C[CH:2]=[CH2:1])[CH2:4]O
product: C/C([C@H:3]1C[C@H:2]1[CH3:1])=[CH:4]/O
bonds: broken C4–H5; formed C1–H5, C2–C3
barrier: 53.4 ± 0.3 kcal/mol
reaction energy: -0.1 ± 0.3 kcal/mol

reactant: C/C(=C\[CH2:3][CH:2]=[CH2:1])CO
product: C/C(=C\[CH:3]1[CH2:1][CH2:2]1)CO
bonds: broken C3–H4; formed C1–C3, C2–H4
barrier: 71.1 ± 0.3 kcal/mol
reaction energy: 5.8 ± 0.3 kcal/mol

reactant: C/[C:4](=C\[CH2:3][CH:2]=[CH2:1])CO
product: C[CH:4](C=[CH2:3])CO.[CH:1]#[CH:2]
bonds: broken C1–H5, C2–C3; formed C4–H5
barrier: 73.1 ± 0.3 kcal/mol
reaction energy: 38.9 ± 0.3 kcal/mol

reactant: C/[C:3](CO)=[CH:2]\CC=[CH2:1]
product: C[C:3]1(CO)[CH:1]=CC[CH2:2]1
bonds: broken C1–H4; formed C1–C3, C2–H4
barrier: 103.8 ± 0.5 kcal/mol
reaction energy: -19.4 ± 0.3 kcal/mol


reactant: CC(=[CH2:1])[S:2][C:3](C)(C)C#[C:4]C
product: CC([CH2:1][C:4](C)=C=[C:3](C)C)=[S:2]
bonds: broken S2–C3; formed C1–C4
barrier: 23.7 ± 0.7 kcal/mol
reaction energy: -7.1 ± 0.7 kcal/mol

reactant: CC#C[C:3](C)([S:2]C(C)=[CH2:1])[CH3:4]
product: CC#C[C:3](C)=[CH2:4].CC([CH3:1])=[S:2]
bonds: broken S2–C3, C4–H5; formed C1–H5
barrier: 46.3 ± 0.7 kcal/mol
reaction energy: 15.0 ± 0.7 kcal/mol